Calculated reactions, lowest barriers found (gas phase, electronic energies; products apart)

O=C1[C@@H](F)CC[C@H]1P
  O[C@@]12P[C@@H]1CC[C@@H]2F   energy change +0.46 ± 0.02 eV; barrier 2.22 ± 0.09 eV
  O=CC(F)CCC=P   energy change +0.87 ± 0.03 eV; barrier 2.64 ± 0.02 eV
  F.O=C1C=CCC1P   energy change +0.16 ± 0.02 eV; barrier 2.70 ± 0.02 eV
  OC1=C(P)CCC1F   energy change +0.12 ± 0.02 eV; barrier 3.22 ± 0.02 eV
  OC1=C(F)CCC1P   energy change +0.41 ± 0.02 eV; barrier 3.80 ± 0.02 eV

* * *

C=N[C@H](C)[C@@](C)(N)SC
  C=NC(C)C(C)=N.CS   energy change +0.75 ± 0.03 eV; barrier 2.09 ± 0.03 eV
  C/C=N/C.CSC(C)=N   energy change +0.47 ± 0.03 eV; barrier 2.31 ± 0.03 eV
  CS[C@]1(C)NCN[C@@H]1C   energy change -0.39 ± 0.03 eV; barrier 2.48 ± 0.03 eV
  C/C=N/C.C=C(N)SC   energy change +0.85 ± 0.03 eV; barrier 2.66 ± 0.03 eV